Easiest reactions found, calculated (electronic energies, gas phase; products apart; closed-shell steps only; ±0.7 kcal/mol)

reactant: C/C=C(\C=C(/N)CC)ON
product: CCC(=N)/C=C(\CC)ON
barrier: 27.8 kcal/mol
reaction energy: -2.5 kcal/mol

reactant: C/C=C(\C=C(/N)CC)ON
product: CC=C=CC(=N)CC.NO
barrier: 48.2 kcal/mol
reaction energy: 27.9 kcal/mol

reactant: C/C=C(\C=C(/N)CC)ON
product: CCC(=N)[C@@H]1[C@H](C)[C@H]1ON
barrier: 69.6 kcal/mol
reaction energy: 10.4 kcal/mol

reactant: C/C=C(\C=C(/N)CC)ON
product: C/C=C(\[NH3+])[CH-]/C(=C\C)ON
barrier: 79.4 kcal/mol
reaction energy: 54.0 kcal/mol

reactant: C/C=C(\C=C(/N)CC)ON
product: CC/C(=C/C1(N)CC1)ON
barrier: 87.6 kcal/mol
reaction energy: 16.1 kcal/mol

reactant: C/N=C(\C)OC1(C)CCN1
product: C/N=C(\C)O.CC1=NCC1
barrier: 31.9 kcal/mol
reaction energy: 9.3 kcal/mol

reactant: C/N=C(\C)OC1(C)CCN1
product: CC(=N)CCN(C)C(C)=O
barrier: 71.8 kcal/mol
reaction energy: -31.9 kcal/mol

reactant: C/N=C(\C)OC1(C)CCN1
product: C/N=C(\C)OC(C)=N.C=C
barrier: 72.8 kcal/mol
reaction energy: 7.2 kcal/mol

reactant: C=C(C)[C@@](C)(O)[C@H](O)CBr
product: Br.C=C(C)C(C)(O)C(C)=O
barrier: 62.8 kcal/mol
reaction energy: 3.9 kcal/mol

reactant: C=C(C)[C@@](C)(O)[C@H](O)CBr
product: C=C(C)C(=C)C(O)CBr.O
barrier: 72.5 kcal/mol
reaction energy: 13.1 kcal/mol

reactant: C=C(C)[C@@](C)(O)[C@H](O)CBr
product: C=C(C)C(C)(O)/C=C/Br.O
barrier: 74.1 kcal/mol
reaction energy: 17.3 kcal/mol

reactant: C=C(C)[C@@](C)(O)[C@H](O)CBr
product: C[C@H]1CO[C@H](CBr)[C@]1(C)O
barrier: 79.9 kcal/mol
reaction energy: -7.9 kcal/mol

reactant: C=C(C)[C@@](C)(O)[C@H](O)CBr
product: C=C(C)C(C)=O.OCCBr
barrier: 89.0 kcal/mol
reaction energy: 10.6 kcal/mol